Calculated reaction path (gas phase, no zero-point energy; machine-learned potential, ±0.6 kcal/mol)

CC(C)(CS)CCCl → C=CC(C)(C)CS.Cl (loss of hydrogen chloride)

Start (Å)
C 1.67 0.01 0.91
C 0.46 0.14 -0.01
C 0.77 1.19 -1.07
C 0.22 -1.18 -0.75
S -0.27 -2.53 0.38
C -0.75 0.52 0.86
C -2.13 0.48 0.25
Cl -2.48 1.87 -0.83
H 1.88 0.97 1.39
H 1.51 -0.73 1.70
H 2.55 -0.29 0.34
H 0.88 2.18 -0.61
H -0.02 1.26 -1.82
H 1.70 0.95 -1.58
H 1.14 -1.47 -1.26
H -0.55 -1.06 -1.51
H -0.21 -3.51 -0.53
H -0.78 -0.17 1.71
H -0.57 1.51 1.29
H -2.89 0.52 1.03
H -2.30 -0.42 -0.33

Saddle point (Å), 59.6 kcal/mol above the start
C 1.68 -0.09 0.99
C 0.51 0.05 0.02
C 0.83 1.14 -1.01
C 0.30 -1.26 -0.76
S -0.38 -2.56 0.31
C -0.74 0.41 0.82
C -2.03 0.16 0.36
Cl -2.52 2.54 -0.41
H 1.82 0.84 1.54
H 1.50 -0.89 1.71
H 2.59 -0.31 0.44
H 1.06 2.08 -0.51
H -0.02 1.33 -1.67
H 1.69 0.85 -1.61
H 1.26 -1.58 -1.16
H -0.38 -1.10 -1.60
H -0.38 -3.53 -0.61
H -0.63 0.52 1.89
H -1.20 1.52 0.45
H -2.88 0.24 1.01
H -2.22 -0.15 -0.66

Product (Å), 14.8 kcal/mol from the start
C 1.61 -0.37 1.02
C 0.48 -0.06 0.04
C 0.91 1.12 -0.85
C 0.19 -1.25 -0.88
S -0.34 -2.75 0.01
C -0.74 0.38 0.82
C -2.00 -0.03 0.64
Cl -2.25 3.43 -0.54
H 1.84 0.51 1.61
H 1.34 -1.19 1.69
H 2.51 -0.66 0.47
H 1.09 2.01 -0.25
H 0.14 1.36 -1.59
H 1.83 0.87 -1.38
H 1.10 -1.49 -1.42
H -0.57 -0.98 -1.61
H 0.32 -3.61 -0.77
H -0.53 1.11 1.60
H -2.03 2.22 -0.21
H -2.79 0.36 1.27
H -2.27 -0.76 -0.10

Bond lengths, start to saddle to product (Å; atoms in order): C6-H19 1.09, 1.25, 2.47; C7-Cl8 1.79, 2.55, 3.67; Cl8-H19 2.87, 1.87, 1.28


CON=C=C=CC1(C)CCC1 → C=O.CC1(/C=C/C#N)CCC1 (loss of formaldehyde)

Start (Å)
C -1.43 1.37 -2.82
O -1.39 2.78 -2.68
N -0.71 3.23 -1.55
C -0.22 2.37 -0.78
C 0.33 1.66 0.12
C 0.86 0.88 1.04
C 0.82 -0.63 1.04
C 2.21 -1.18 1.30
C 0.02 -1.21 -0.15
C -1.24 -1.21 0.73
C -0.32 -1.13 1.97
H -2.00 1.19 -3.73
H -1.93 0.90 -1.97
H -0.43 0.96 -2.92
H 1.34 1.34 1.90
H 2.18 -2.27 1.34
H 2.60 -0.82 2.25
H 2.90 -0.89 0.51
H 0.01 -0.64 -1.07
H 0.36 -2.23 -0.36
H -1.82 -0.30 0.60
H -1.91 -2.07 0.66
H -0.08 -2.12 2.36
H -0.62 -0.48 2.79

Saddle point (Å), 19.4 kcal/mol above the start
C -1.07 1.45 -2.53
O -1.13 2.79 -2.64
N -0.37 3.71 -1.20
C 0.03 2.86 -0.45
C 0.28 1.65 0.03
C 0.73 0.81 0.93
C 0.67 -0.69 0.93
C 2.01 -1.26 1.34
C -0.01 -1.31 -0.32
C -1.36 -1.27 0.42
C -0.58 -1.16 1.74
H -2.06 0.98 -2.46
H -0.56 1.14 -1.55
H -0.44 0.99 -3.30
H 1.17 1.24 1.82
H 1.95 -2.35 1.41
H 2.31 -0.88 2.32
H 2.79 -1.00 0.62
H 0.09 -0.79 -1.27
H 0.34 -2.34 -0.45
H -1.91 -0.35 0.20
H -2.03 -2.11 0.30
H -0.39 -2.14 2.18
H -0.96 -0.48 2.51

Product (Å), -62.4 kcal/mol from the start
C -1.93 0.43 -3.69
O -1.25 0.81 -2.77
N 0.48 4.40 0.35
C 0.45 3.25 0.22
C 0.42 1.83 0.04
C 0.73 1.00 1.05
C 0.72 -0.49 1.01
C 2.05 -1.03 1.48
C 0.13 -1.10 -0.29
C -1.26 -1.14 0.39
C -0.55 -1.03 1.75
H -3.03 0.37 -3.61
H 0.11 1.48 -0.93
H -1.49 0.14 -4.65
H 1.02 1.44 2.00
H 2.02 -2.12 1.50
H 2.29 -0.68 2.48
H 2.86 -0.73 0.82
H 0.23 -0.56 -1.22
H 0.53 -2.11 -0.42
H -1.83 -0.25 0.16
H -1.87 -2.02 0.22
H -0.34 -2.01 2.18
H -0.99 -0.39 2.51

Bond lengths, start to saddle to product (Å; atoms in order): C1-H13 1.09, 1.15, 3.59; O2-N3 1.39, 1.88, 5.06; C5-H13 3.17, 1.86, 1.08


CC(O)=C=C(C)CCl → CC(=O)/C=C(/C)CCl ([1,3] hydrogen shift)

Start (Å)
C 2.23 -1.24 -0.89
C 0.85 -0.73 -1.18
O 0.48 -0.99 -2.47
C 0.08 -0.11 -0.31
C -0.69 0.50 0.56
C -0.69 1.99 0.75
C -1.60 -0.30 1.43
Cl -3.33 0.07 1.07
H 2.94 -0.77 -1.57
H 2.27 -2.31 -1.05
H 2.51 -1.02 0.13
H -0.41 -0.66 -2.60
H -0.42 2.24 1.78
H -1.69 2.39 0.57
H 0.01 2.48 0.07
H -1.47 -0.05 2.48
H -1.47 -1.36 1.28

Saddle point (Å), 46.3 kcal/mol above the start
C 1.42 -1.93 -0.59
C 0.80 -0.75 -1.24
O 0.70 -0.72 -2.53
C 0.31 0.51 -0.79
C -0.40 0.83 0.30
C -0.90 2.23 0.51
C -0.80 -0.16 1.36
Cl -2.58 -0.42 1.38
H 2.36 -2.16 -1.08
H 0.76 -2.78 -0.73
H 1.59 -1.76 0.47
H 0.33 0.42 -2.31
H -0.59 2.59 1.50
H -1.99 2.26 0.49
H -0.51 2.89 -0.25
H -0.55 0.21 2.35
H -0.36 -1.13 1.21

Product (Å), -22.0 kcal/mol from the start
C 0.86 -2.04 -0.70
C 0.97 -0.72 -1.42
O 1.59 -0.66 -2.47
C 0.34 0.52 -0.91
C -0.29 0.80 0.24
C -0.90 2.15 0.47
C -0.47 -0.15 1.38
Cl -2.11 -0.89 1.32
H 1.18 -2.83 -1.38
H -0.16 -2.23 -0.36
H 1.52 -2.05 0.17
H 0.42 1.32 -1.65
H -0.40 2.66 1.29
H -1.95 2.05 0.74
H -0.82 2.78 -0.42
H -0.44 0.39 2.33
H 0.24 -0.96 1.41

Changing bonds at start, saddle and product (Å; atoms numbered as listed): O3-H12 0.96, 1.22, 2.44; C4-H12 2.41, 1.52, 1.08